Computed reactions and their energies (electronic energies, gas phase; products apart)

Reactant: O=NC1=C(Cl)NN1F
Product: N=C(Cl)/C(N=O)=N/F
Reaction energy: -148 ± 9 kJ/mol

Reactant: O=NC1=C(Cl)NN1F
Product: N=C(Cl)/C(N=O)=N\F
Reaction energy: -160 ± 2 kJ/mol

Reactant: O=NC1=C(Cl)NN1F
Product: F.O=NC1=NN=C1Cl
Reaction energy: -63 ± 9 kJ/mol

Reactant: CC1=CCC(N)N1O
Product: CC1=NC(N)C=C1.O
Reaction energy: -108 ± 2 kJ/mol

Reactant: CC1=CCC(N)N1O
Product: C/C(CCC=N)=N\O
Reaction energy: 8 ± 2 kJ/mol

Reactant: CC1=CCC(N)N1O
Product: C=C[C-](C)/[N+](O)=C/N
Reaction energy: 195 ± 2 kJ/mol

Reactant: CC1=CCC(N)N1O
Product: CC1=NC1CC=N.O
Reaction energy: 46 ± 2 kJ/mol

Reactant: CC1=CCC(N)N1O
Product: C[C@@]12CC[C@H](N)N1O2
Reaction energy: 17 ± 2 kJ/mol

Reactant: CC1=CCC(N)N1O
Product: Cc1cccn1O.N
Reaction energy: 17 ± 2 kJ/mol

Reactant: CC1=CCC(N)N1O
Product: CC1=C[CH-]C(N)[NH+]1O
Reaction energy: 245 ± 2 kJ/mol

Reactant: CC1=CCC(N)N1O
Product: C/C(=C/CCN)N=O
Reaction energy: 89 ± 2 kJ/mol